Isomers, calculated energies in kcal/mol (electronic energies, gas phase; best shapes found; machine-learned potential, ±0.5 kcal/mol)

NCC1CC(=O)N1N  0.0
NCC1CC(ON)=N1  35.8
CC(CN)/N=C1\NO1  43.8

C=C(O)C1COC(=N)C=C1Br  0.0
C=C(O)C(C=O)C(Br)=C=CN  32.0
C=C(O)C1COC(N)=C=C1Br  38.5
C=C(O)C(CO)C(Br)=C=C=N  44.7

O=C(O)/C=C/C1CCC(=O)O1  0.0
O=C(O)CCc1ccc(O)o1  8.8
O=C(O)/C=C1/C=CCC(O)O1  16.3
O=C(O)C=C=CCCC(=O)O  18.0
O=C(O)CCC#CC=C(O)O  36.6
O=C1CCC=C=CC(O)(O)O1  43.2

CCC(C)(F)C=O  0.0
C/C(F)=C/C(C)O  8.5
C=CC(C)(F)CO  10.8
C[C@H]1[C@H](O)[C@]1(C)F  21.4